Addition, calculated barrier and reaction energy (gas phase, electronic energies; relative to separate molecules; closed-shell steps only)

barrier, reaction energy in kcal/mol
- C=CCC#N.F → CC(F)CC#N: 47 ± 1, -17 ± 1
- C=Cc1ccccc1.F → C/C=C1/C=CC=CC1F: 56 ± 1, +17 ± 1
- C=CBr.Oc1ccccc1 → C[C@@H](Br)[C@@H]1C=CC=CC1=O: 36 ± 1, -10 ± 1
- C=COC(F)(F)F.CO → COC(C)OC(F)(F)F: 50 ± 1, -26 ± 1
- C/C(O[S+]=O)=C(\N)[O-].C=COC(=O)F → C/C(O[S+]=O)=C(/[O-])NCCOC(=O)F: 65 ± 2, -21 ± 2
- C=CC#CC.F → C=C/C=C(\C)F: 48 ± 1, -26 ± 1
- C=CCO.O=CO → O/C=C/CC(O)O: 41 ± 1, -7 ± 1
- C=CCO.NO → OCCCNO: 51 ± 1, -21 ± 1
- BrC1=NCNC1.NC1=NCC1F → N[C@@]1([C@@]2(Br)CNC=N2)NC[C@@H]1F: 40 ± 1, -26 ± 1
- C=Cc1ccco1.[SiH4] → [SiH3]C/C=C1/CC=CO1: 59 ± 1, -13 ± 1
- C=CCC(C)=O.c1ccoc1 → C=CCC(=O)CC1C=CCO1: 59 ± 1, -3 ± 1
- C#N.C=CCF → N=CC/C=C\F: 37 ± 1, -10 ± 1
- C#N.C=Cc1ccc(Cl)cc1 → C=C[C@]1(C#N)C=C[C@H](Cl)C=C1: 60 ± 1, +11 ± 1
- C=C.Oc1ccccc1 → C=CC1C=CCC(O)=C1: 65 ± 1, +8 ± 1
- C=COC(F)(F)F.O=[O+][O-] → OOO/C=C/OC(F)(F)F: 39 ± 3, -40 ± 2